Easiest reactions found, calculated (gas phase, no zero-point energy; products apart; closed-shell steps only; ±0.5 kcal/mol)

Reactions of C=CCC(N)(O)Cl
  C=CCC(N)=O.Cl   barrier 10 kcal/mol   ΔE = -5 kcal/mol
  C=CCC(=N)O.Cl   barrier 22 kcal/mol   ΔE = 6 kcal/mol
  C=CCC(=O)Cl.N   barrier 38 kcal/mol   ΔE = 5 kcal/mol
  C=CC.NC(=O)Cl   barrier 42 kcal/mol   ΔE = -2 kcal/mol
  C=CC.N=C(O)Cl   barrier 57 kcal/mol   ΔE = 15 kcal/mol

---

Reactions of C/N=N/C(C)/N=C(\C)N(C)C
  C=N/N=C\C.CC(=N)N(C)C   barrier 71 kcal/mol   ΔE = 13 kcal/mol